Lowest calculated barriers found (gas phase, electronic energies; relative to separate molecules; products apart, ions in contact; closed-shell steps only; machine-learned potential)

{"reactant": "C=[O+]COc1ccccc1", "reactions_kcal_mol": [{"product": "C1=CC2=[O+]COCC2C=C1", "barrier": 6.0, "reaction_energy": -16.1, "error": 0.4, "type": "ring closure (ring of 6)"}, {"product": "C1=CC2(C=C[CH+]1)COCO2", "barrier": 11.5, "reaction_energy": 8.6, "error": 0.4, "type": "ring closure (ring of 5)"}, {"product": "c1ccc([O+]2COC2)cc1", "barrier": 27.6, "reaction_energy": 17.6, "error": 0.4, "type": "ring closure (ring of 4)"}]}

---

{"reactant": "CC[C@H]1CN1[C@@H]1N=C1[C]O", "reactions_kcal_mol": [{"product": "CCC1CN1/C=C(\\O)C#N", "barrier": 12.6, "reaction_energy": -83.8, "error": 0.8}, {"product": "CCC1CN1CC#N.[C-]#[O+]", "barrier": 22.0, "reaction_energy": -86.4, "error": 0.7, "type": "loss of carbon monoxide"}]}

---

{"reactant": "NCNCONC=O", "reactions_kcal_mol": [{"product": "C=NCN.[O-]/[NH+]=C\\O", "barrier": 28.0, "reaction_energy": 29.0, "error": 0.6}, {"product": "NCN1CONC1O", "barrier": 45.0, "reaction_energy": 6.4, "error": 0.7}, {"product": "C=NCONC=O.N", "barrier": 54.6, "reaction_energy": 17.3, "error": 0.6, "type": "loss of ammonia"}, {"product": "C=N.NCONC=O", "barrier": 61.7, "reaction_energy": 19.1, "error": 0.6}, {"product": "N=C[O-].NC[NH+]1CO1", "barrier": 72.4, "reaction_energy": 51.9, "error": 0.6}, {"product": "N=CO.NCNC=O", "barrier": 76.9, "reaction_energy": -38.4, "error": 2.1}, {"product": "NCNCOC(N)=O", "barrier": 87.0, "reaction_energy": -56.9, "error": 0.6}]}

---

{"reactant": "PC=C1CCOCC1", "reactions_kcal_mol": [{"product": "C1CC2(CCO1)CP2", "barrier": 50.7, "reaction_energy": -4.4, "error": 2.1}, {"product": "P=CC1CCOCC1", "barrier": 63.6, "reaction_energy": 0.0, "error": 0.6, "type": "[1,3] hydrogen shift"}, {"product": "C=C/C(=C/P)CCO", "barrier": 78.3, "reaction_energy": 9.6, "error": 0.6}, {"product": "P/C=C1\\C[CH-][OH+]CC1", "barrier": 95.7, "reaction_energy": 83.7, "error": 0.6, "type": "[1,2] hydrogen shift"}, {"product": "PC1OCCC12CC2", "barrier": 95.7, "reaction_energy": 12.6, "error": 0.6}, {"product": "CC1OCC/C1=C/P", "barrier": 106.3, "reaction_energy": 0.5, "error": 0.6}]}

---

{"reactant": "C=C(C)C(=S)C(C)(C)C", "reactions_kcal_mol": [{"product": "CC1=C(C(C)(C)C)SC1", "barrier": 28.3, "reaction_energy": -1.9, "error": 0.6, "type": "ring closure (ring of 4)"}, {"product": "CC(C)(C)C(S)=C1CC1", "barrier": 64.8, "reaction_energy": 18.2, "error": 0.7}, {"product": "C=C(C)C.CC(C)=C=S", "barrier": 65.5, "reaction_energy": 24.0, "error": 0.6}, {"product": "C=C(C)C.C=C(C)C=S", "barrier": 71.1, "reaction_energy": 19.4, "error": 0.6}]}

---

{"reactant": "C[C@]12OC[C@H]1C2=C=O", "reactions_kcal_mol": [{"product": "C=CC(=C=O)C(C)=O", "barrier": 23.8, "reaction_energy": -50.8, "error": 2.1}, {"product": "C=C1OCC1C#CO", "barrier": 42.7, "reaction_energy": 9.6, "error": 0.4}, {"product": "C=O.CC1=CC1=C=O", "barrier": 57.0, "reaction_energy": 35.7, "error": 2.1, "type": "retro-[2+2] cycloaddition"}]}

---

{"reactant": "C/C=C(\\Cl)N(NC)C([SiH3])CC", "reactions_kcal_mol": [{"product": "C=N.CC/C(Cl)=N\\C([SiH3])CC", "barrier": 45.3, "reaction_energy": -10.2, "error": 0.8}, {"product": "C/C=C(Cl)/N=C/CC.CN[SiH3]", "barrier": 46.3, "reaction_energy": -25.2, "error": 0.8}, {"product": "CC/C(Cl)=N\\NC.CCC=[SiH2]", "barrier": 57.0, "reaction_energy": 27.5, "error": 0.8}]}

---

{"reactant": "C=C(NN)P(Cl)CO", "reactions_kcal_mol": [{"product": "C/C(NN)=P\\Cl.C=O", "barrier": 31.5, "reaction_energy": 13.5, "error": 0.6, "type": "loss of formaldehyde"}, {"product": "C/C(=N/N)P(Cl)CO", "barrier": 57.0, "reaction_energy": -9.1, "error": 0.6, "type": "[1,3] hydrogen shift"}, {"product": "C=C(NN)/P=C/O.Cl", "barrier": 68.4, "reaction_energy": 34.1, "error": 0.6, "type": "loss of hydrogen chloride"}, {"product": "NN[C]CCP(O)Cl", "barrier": 70.9, "reaction_energy": 7.4, "error": 0.6}]}

---

{"reactant": "ClSC1CCCC1", "reactions_kcal_mol": [{"product": "C1=CCCC1.SCl", "barrier": 53.1, "reaction_energy": 26.9, "error": 0.5}, {"product": "Cl.S=C1CCCC1", "barrier": 62.8, "reaction_energy": 9.5, "error": 0.5, "type": "loss of hydrogen chloride"}, {"product": "Cl[S+]1[CH-]CCCC1", "barrier": 65.7, "reaction_energy": 20.5, "error": 0.5, "type": "[1,2] shift of a group"}]}

---

{"reactant": "NP1CCC1O.O=C=C1COC1", "reactions_kcal_mol": [{"product": "NP1C(O)CCC(=O)C12COC2", "barrier": 35.1, "reaction_energy": -55.3, "error": 0.8}, {"product": "O=C(NP1CCC1O)C1COC1", "barrier": 36.2, "reaction_energy": -44.2, "error": 0.8, "type": "addition"}, {"product": "NP1[C@H](C(=O)C2COC2)C[C@H]1O", "barrier": 52.4, "reaction_energy": -39.5, "error": 0.9, "type": "addition"}]}

---

{"reactant": "C=C(C)[SiH](C)NC", "reactions_kcal_mol": [{"product": "CN[Si@]1(C)C[C@H]1C", "barrier": 73.8, "reaction_energy": 12.1, "error": 2.1}, {"product": "C/[NH+]=[Si-]/C.C=CC", "barrier": 75.5, "reaction_energy": 37.5, "error": 2.1, "type": "loss of propene"}, {"product": "C/N=[SiH]\\C.C=CC", "barrier": 79.2, "reaction_energy": 52.0, "error": 0.5, "type": "loss of propene"}, {"product": "C.C=C(C)/[SiH]=N/C", "barrier": 82.9, "reaction_energy": 47.4, "error": 0.5, "type": "loss of methane"}, {"product": "C.C=C(C)/[SiH]=N\\C", "barrier": 83.0, "reaction_energy": 48.2, "error": 0.5, "type": "loss of methane"}, {"product": "C[C@H]1CN(C)[Si@@H]1C", "barrier": 85.9, "reaction_energy": 7.3, "error": 2.1}, {"product": "C=C(C)[SiH2]C.C=N", "barrier": 87.5, "reaction_energy": 43.1, "error": 0.5}]}

---

{"reactant": "C=C(O)C(C)=N.CC/C=C/Cl", "reactions_kcal_mol": [{"product": "CCC(CCl)CC(=O)C(C)=N", "barrier": 32.3, "reaction_energy": -28.3, "error": 0.8, "type": "addition"}, {"product": "C/C=C\\[C@H](Cl)[C@@](C)(O)C(C)=N", "barrier": 33.6, "reaction_energy": -20.2, "error": 0.8, "type": "addition"}, {"product": "CCCC(Cl)CC(=O)C(C)=N", "barrier": 36.6, "reaction_energy": -30.0, "error": 0.8, "type": "addition"}, {"product": "CC[C@H]1NC(C)=C(O)C[C@@H]1Cl", "barrier": 41.0, "reaction_energy": -29.3, "error": 2.1, "type": "[4+2] cycloaddition"}, {"product": "C/C=C/[C@H](Cl)[C@](C)(O)C(C)=N", "barrier": 42.8, "reaction_energy": -19.8, "error": 0.8, "type": "addition"}, {"product": "C=C(OC(Cl)CCC)C(C)=N", "barrier": 62.0, "reaction_energy": -13.1, "error": 0.8, "type": "addition"}]}